Calculated reaction energies (gas phase, electronic energies; products apart; closed-shell steps only; machine-learned potential, ±0.7 kcal/mol)

CB[C@H](C)[C@@](C)(O)CCC
* CB/C(C)=C(/C)CCC.O, ΔE = 9 kcal/mol  (loss of water)
* CBC(C)/C(C)=C\CC.O, ΔE = 12 kcal/mol  (loss of water)
* C.CBC(C)C(=O)CCC, ΔE = 4 kcal/mol  (loss of methane)